Computed reactions, easiest found (gas phase, electronic energies; relative to separate molecules; products apart, ions in contact; closed-shell steps only; from a machine-learned potential)

{
 "reactant": "C[C@@H](N)[C@@](Cl)(BO)CO",
 "reactions_kcal_mol": [
  {
   "product": "C=C(Cl)C(C)N.OBO",
   "barrier": 33.9,
   "reaction_energy": -15.5,
   "error": 0.6
  },
  {
   "product": "CC(N)/C(BO)=C\\O.Cl",
   "barrier": 46.0,
   "reaction_energy": 6.1,
   "error": 0.6,
   "type": "loss of hydrogen chloride"
  },
  {
   "product": "CC(=[NH2+])C(BO)CO.[Cl-]",
   "barrier": 47.4,
   "reaction_energy": 9.8,
   "error": 0.6,
   "type": "loss of chloride"
  },
  {
   "product": "BO.CC(N)/C(Cl)=C\\O",
   "barrier": 52.9,
   "reaction_energy": 30.4,
   "error": 0.6
  },
  {
   "product": "C[C@@H](N)[C@H](B=O)CO.Cl",
   "barrier": 63.0,
   "reaction_energy": 2.1,
   "error": 0.6,
   "type": "loss of hydrogen chloride"
  }
 ]
}

* * *

{
 "reactant": "CC1CC(C)(C)SC1=C=O",
 "reactions_kcal_mol": [
  {
   "product": "C=C(C)CC(C)C(=S)C=O",
   "barrier": 60.0,
   "reaction_energy": 13.9,
   "error": 0.7
  },
  {
   "product": "CC(C)=CC(C)C(S)=C=O",
   "barrier": 63.5,
   "reaction_energy": 15.0,
   "error": 2.2
  },
  {
   "product": "C=CCC(C)(C)SC#CO",
   "barrier": 70.2,
   "reaction_energy": 48.0,
   "error": 0.7
  }
 ]
}

* * *

{
 "reactant": "C=C1CNCC1([SiH3])C=S",
 "reactions_kcal_mol": [
  {
   "product": "C1[SiH2]C2=C(CNC2)CS1",
   "barrier": 56.1,
   "reaction_energy": -26.9,
   "error": 0.6
  },
  {
   "product": "C=NC/C(C)=C(/[SiH3])C=S",
   "barrier": 58.9,
   "reaction_energy": 9.9,
   "error": 0.6
  },
  {
   "product": "C=NC/C(C)=C(\\[SiH3])C=S",
   "barrier": 59.2,
   "reaction_energy": 9.4,
   "error": 0.6
  },
  {
   "product": "C=C(C)C([SiH3])(C=N)C=S",
   "barrier": 76.9,
   "reaction_energy": 6.8,
   "error": 0.6
  },
  {
   "product": "CC1([SiH3])CNC=C1C=S",
   "barrier": 79.7,
   "reaction_energy": -14.6,
   "error": 0.6
  },
  {
   "product": "C[C@@]12CN1C[C@]2([SiH3])C=S",
   "barrier": 91.7,
   "reaction_energy": 25.8,
   "error": 0.6
  },
  {
   "product": "C[C@@]12CN1C[C@@]2([SiH3])C=S",
   "barrier": 92.6,
   "reaction_energy": 27.5,
   "error": 0.7
  }
 ]
}

* * *

{
 "reactant": "C=C=C(SN)C(=O)O",
 "reactions_kcal_mol": [
  {
   "product": "C#CC(=S)C(=O)O.N",
   "barrier": 45.2,
   "reaction_energy": 18.9,
   "error": 0.6,
   "type": "loss of ammonia"
  },
  {
   "product": "CC1=S(=N)=C1C(=O)O",
   "barrier": 45.9,
   "reaction_energy": 33.5,
   "error": 0.6
  },
  {
   "product": "C=C=CSN.O=C=O",
   "barrier": 67.5,
   "reaction_energy": -4.4,
   "error": 0.6,
   "type": "loss of carbon dioxide"
  }
 ]
}

* * *

{
 "reactant": "C=C=C=C(C)O[C@@H]1P[C@@H]1F",
 "reactions_kcal_mol": [
  {
   "product": "C=C=C=C(C)OC1C=P1.F",
   "barrier": 57.4,
   "reaction_energy": 11.7,
   "error": 0.7,
   "type": "loss of hydrogen fluoride"
  },
  {
   "product": "C=C=C=C(C)O/C=P/CF",
   "barrier": 70.9,
   "reaction_energy": -2.9,
   "error": 2.1
  }
 ]
}

* * *

{
 "reactant": "NC(N)O[C@@]1(CO)N[C@H]1O",
 "reactions_kcal_mol": [
  {
   "product": "N=C(C=O)CO.NC(N)O",
   "barrier": 42.5,
   "reaction_energy": -3.1,
   "error": 0.8
  },
  {
   "product": "NC(N)OC(N)(C=O)CO",
   "barrier": 45.9,
   "reaction_energy": -17.8,
   "error": 0.7
  },
  {
   "product": "NC(N)[OH+][C-](CO)NC=O",
   "barrier": 58.8,
   "reaction_energy": 38.3,
   "error": 0.7
  },
  {
   "product": "NC(N)O.OCC1=NC1O",
   "barrier": 66.2,
   "reaction_energy": 25.2,
   "error": 0.7
  },
  {
   "product": "NC(N)OC(CO)/N=C/O",
   "barrier": 76.9,
   "reaction_energy": -17.3,
   "error": 0.7
  }
 ]
}

* * *

{
 "reactant": "CC1=NCC=CO1",
 "reactions_kcal_mol": [
  {
   "product": "C=CC=O.CC#N",
   "barrier": 40.8,
   "reaction_energy": 13.2,
   "error": 0.5,
   "type": "retro-[4+2] cycloaddition"
  },
  {
   "product": "C=C1NCC=CO1",
   "barrier": 68.1,
   "reaction_energy": 14.3,
   "error": 0.5,
   "type": "[1,3] hydrogen shift"
  },
  {
   "product": "C#C.C=NC(C)=O",
   "barrier": 69.5,
   "reaction_energy": 47.7,
   "error": 0.5,
   "type": "retro-[4+2] cycloaddition"
  },
  {
   "product": "CC1=N[CH-]C=C[OH+]1",
   "barrier": 76.6,
   "reaction_energy": 72.2,
   "error": 0.5,
   "type": "hydrogen shift"
  },
  {
   "product": "C=C1OCC2CN12",
   "barrier": 88.2,
   "reaction_energy": 27.6,
   "error": 0.5
  },
  {
   "product": "CC1N=CC=CO1",
   "barrier": 91.0,
   "reaction_energy": 4.1,
   "error": 0.5,
   "type": "[1,3] hydrogen shift"
  }
 ]
}

* * *

{
 "reactant": "S=C=C=C=C1[C@H]2N[C@@H]12",
 "reactions_kcal_mol": [
  {
   "product": "N=CC=C=C=C=C=S",
   "barrier": 24.7,
   "reaction_energy": -45.5,
   "error": 0.6
  }
 ]
}

* * *

{
 "reactant": "C1=C2OC2CO1.CCN(O)PO",
 "reactions_kcal_mol": [
  {
   "product": "CCN(O[C@@H]1OC[C@H]2O[C@@H]12)PO",
   "barrier": 7.0,
   "reaction_energy": -79.2,
   "error": 0.8,
   "type": "addition"
  }
 ]
}

* * *

{
 "reactant": "C=C[C@@](N)(S)[C@H](C)OCBC",
 "reactions_kcal_mol": [
  {
   "product": "C=C[C@@]([NH3+])([S-])[C@H](C)OCBC",
   "barrier": 28.7,
   "reaction_energy": 17.0,
   "error": 0.8,
   "type": "[1,3] hydrogen shift"
  },
  {
   "product": "C=CC(=N)C(C)OCBC.S",
   "barrier": 37.1,
   "reaction_energy": 12.2,
   "error": 0.8,
   "type": "loss of hydrogen sulfide"
  }
 ]
}

* * *

{
 "reactant": "CC1(O)CCC(=O)C=N1",
 "reactions_kcal_mol": [
  {
   "product": "CC(=O)CCC(=O)C=N",
   "barrier": 44.3,
   "reaction_energy": 4.8,
   "error": 0.6
  },
  {
   "product": "C[C@@]12CC[C@@](O)(C=N1)O2",
   "barrier": 65.6,
   "reaction_energy": 5.0,
   "error": 0.6
  },
  {
   "product": "C=C1CCC(=O)C=N1.O",
   "barrier": 71.6,
   "reaction_energy": 16.1,
   "error": 0.7,
   "type": "loss of water"
  },
  {
   "product": "CC1(O)CC=C(O)C=N1",
   "barrier": 72.3,
   "reaction_energy": 7.7,
   "error": 0.6,
   "type": "[1,3] hydrogen shift"
  },
  {
   "product": "CC1(O)CCC(O)=C=N1",
   "barrier": 75.4,
   "reaction_energy": 49.9,
   "error": 0.7,
   "type": "[1,3] hydrogen shift"
  },
  {
   "product": "CCC1(C)N=CC(=O)O1",
   "barrier": 80.6,
   "reaction_energy": -13.3,
   "error": 0.6
  },
  {
   "product": "CCC(=O)/C=N\\C(C)=O",
   "barrier": 89.4,
   "reaction_energy": 5.7,
   "error": 0.6
  }
 ]
}

* * *

{
 "reactant": "C=CSC(=O)CO",
 "reactions_kcal_mol": [
  {
   "product": "C=CSC1(O)CO1",
   "barrier": 56.0,
   "reaction_energy": 28.4,
   "error": 0.5
  },
  {
   "product": "CC1OCC(=O)S1",
   "barrier": 57.2,
   "reaction_energy": -13.9,
   "error": 0.5
  },
  {
   "product": "C/C=[S+]\\C([O-])=C/O",
   "barrier": 63.5,
   "reaction_energy": 39.5,
   "error": 2.1,
   "type": "[1,5] hydrogen shift"
  },
  {
   "product": "O=C1COCCS1",
   "barrier": 68.0,
   "reaction_energy": -7.7,
   "error": 0.5
  },
  {
   "product": "OC[C@@]12OC[C@@H]1S2",
   "barrier": 69.1,
   "reaction_energy": 28.6,
   "error": 0.5
  },
  {
   "product": "C=CS/C(O)=C\\O",
   "barrier": 71.8,
   "reaction_energy": 16.9,
   "error": 0.5,
   "type": "[1,3] hydrogen shift"
  },
  {
   "product": "C#C.OCC(O)=S",
   "barrier": 87.7,
   "reaction_energy": 42.8,
   "error": 0.5,
   "type": "loss of acetylene"
  }
 ]
}